[1,3] shift of a group: 11 computed examples (electronic energies, gas phase; closed-shell steps only; from a machine-learned potential, ±0.6 kcal/mol)

(reaction energy; kcal/mol)
C=C(CC)/C(F)=C1/NO1 → C=C(CC)C1(F)NC1=O: -49.0
CCC(C)OC(=O)CB(O)O → C=C(OB(O)O)OC(C)CC: 4.7
O=C(F)C(=O)N1CC1 → O=C(F)C1=NCCO1: -16.1
C/C=C(\NO)C(C)[SiH3] → C[C@@H](O)C(=N)[C@@H](C)[SiH3]: -39.6
C/N=N/CSC#N → C=NN(C)SC#N: 8.7
CC(C)OC(=O)CS(C)=O → [CH2-][S+](C)OC(=O)OC(C)C: 20.9
C[C@H](C#CN)O[C@@H](C)F → CC=C=C(N)OC(C)F: -5.0
CC(C)OC(=O)COc1ccccc1 → CC(C)OC(=O)CC1C=CC=CC1=O: 4.7
CS/C=N/CN → C=NC(N)SC: 4.5
CO/C(C)=C/OC(F)NN → CC(=O)[C@@H](C)O[C@@H](F)NN: -25.5
C=C(OC)N(C)C(=C)SC → C=C(OC)N(C)C(=S)CC: -17.3